Calculated relative energies of isomers, kJ/mol (gas phase, no zero-point energy; best shapes found)

C=C(CN)C(C)C(=O)CC < CC[C@H]1OC/C(=C\N)[C@@H]1C < C=C(C=N)[C@H](C)[C@H](O)CC
0, 5 ± 3, 40 ± 3

---

O/C=C\[SiH]1C=POC1 < C1=C[SiH]2COCP2O1 < C1=C[SiH]2COP2CO1 < OC[SiH]1C=COC=P1 < C1=C\[SiH2]CO/P=C/O/1 < C1=[SiH]\CO[P-]C/[O+]=C/1
0, 17 ± 2, 87 ± 2, 100 ± 2, 145 ± 2, 305 ± 9

---

CC(NSC=S)C(=O)F < C[C@H]1NS[C@H](F)SC1=O < CC(=N)C(=O)SC(F)S < CC1=C(O)SC(F)SN1 < C[C@H]1N2S[C@H](F)S[C@]12O < C[C@H]1N2S[C@H](F)S[C@@]12O
0, 13 ± 3, 29 ± 3, 73 ± 3, 104 ± 3, 122 ± 3

---

CSC/C=N/N < CS/C=C/NN < CSC/C=[NH+]/[NH-]
0, 43 ± 2, 98 ± 2